O=S(=O)(Cl)COc1ccccc1 with 9 partners: lowest computed barriers found (gas phase, no zero-point energy; reactants and products apart; from a machine-learned potential, ±4 kJ/mol)

| partner | products | barrier (kJ/mol) | reaction energy (kJ/mol) |
|---|---|---|---|
| methylborane | CBO[SH](=O)(Cl)COc1ccccc1 | 40 | -19 |
| hydrazine | Cl.NNS(=O)(=O)COc1ccccc1 | 59 | -42 |
| hydrogen chloride | ClCOc1ccccc1.O=S(O)Cl | 143 | -6 |
| hydrazoic acid | O=S(=O)(Cl)COC1=CC=C[C@@H]2N=NN[C@H]12 | 150 | 30 |
| phosphine | O=S(=O)(COc1ccccc1)[PH3]Cl | 195 | 69 |
| silane | O=[SH](Cl)(COc1ccccc1)O[SiH3] | 202 | 20 |
| hydroxylamine | NOS(=O)(O)(Cl)COc1ccccc1 | 160 | 109 |
| hydrogen fluoride | O=S(O)(F)(Cl)COc1ccccc1 | 181 | 157 |
| hydrogen sulfide | O=S(O)(S)(Cl)COc1ccccc1 | 217 | 181 |